Computed reactions, easiest found (gas phase, electronic energies; relative to the pair in contact; products in contact; from a machine-learned potential, ±0.8 kcal/mol)

C=C[O-].CS(=O)(=O)CC(=O)F

| product | reaction energy (kcal/mol) | barrier (kcal/mol) |
|---|---|---|
| C=CO.CS(=O)([O-])=CC(=O)F | -9.2 | 1.0 |
| C=CO.C=S(=O)([O-])CC(=O)F | 11.4 | 12.0 |
| C=COC.O=C(F)CS(=O)[O-] | -1.1 | 65.1 |